Easiest reactions found, calculated (electronic energies, gas phase)

From C[SiH2]S(C)=O

| product | reaction energy (kJ/mol) | barrier (kJ/mol) | kind |
|---|---|---|---|
| C[SiH-][S+](C)O | 98 ± 1 | 153 ± 1 | [1,3] hydrogen shift |
| [CH2-][S+](O)[SiH2]C | 92 ± 2 | 193 ± 2 | [1,3] hydrogen shift |

From CC(=O)[SiH2]Cc1ccccc1

| product | reaction energy (kJ/mol) | barrier (kJ/mol) | kind |
|---|---|---|---|
| C[C@]12O[C@@H]3C=C[C@H]1C(=C3)C[SiH2]2 | 179 ± 3 | 229 ± 3 |  |
| C=C(O)[SiH2]Cc1ccccc1 | 29 ± 3 | 283 ± 3 | [1,3] hydrogen shift |
| C[C@]12O[C@@H]3C=C[C@H]1C=C3C[SiH2]2 | 264 ± 3 | 309 ± 3 |  |
| C=C1O[C@H]2C=CC=C[C@@H]2C[SiH2]1 | 148 ± 3 | 313 ± 3 |  |
| CC(=O)[SiH2][C@H]1[C@H]2C=CC=C[C@H]21 | 159 ± 3 | 354 ± 9 |  |